Computed reactions and their energies (gas phase, no zero-point energy; relative to separate molecules; products apart, ions in contact; closed-shell steps only; machine-learned potential)

C#CC(=N)Br

| product | reaction energy (kcal/mol) |
|---|---|
| Br.C#CC#N | 3.1 ± 0.4 |
| N=C=C=CBr | 7.0 ± 0.3 |

C[SiH2][C@]1(C)N=C(C)C[C@H]1F

| product | reaction energy (kcal/mol) |
|---|---|
| CC1=CC(F)C(C)=N1.C[SiH3] | 32.3 ± 0.7 |
| C=C1C[C@@H](F)[C@](C)([SiH2]C)N1 | 11.1 ± 0.7 |
| C.C[SiH2]C1=NC(C)=CC1F | 26.3 ± 0.7 |

O=C([SiH3])OCCl

| product | reaction energy (kcal/mol) |
|---|---|
| [C-]#[O+].[SiH3]OCCl | -15.1 ± 0.4 |
| OC(=[SiH2])OCCl | 41.6 ± 0.5 |

CCP1CC(C)=NO1

| product | reaction energy (kcal/mol) |
|---|---|
| C/C=[P+]1/CC(C)[N-]O1 | 65.8 ± 2.1 |
| CC[PH]1=CC(C)=NO1 | 23.5 ± 0.6 |
| C=C1CP(CC)ON1 | 17.9 ± 0.6 |
| CC[P+]1=CC(C)[N-]O1 | 67.0 ± 2.1 |
| CCP/C=C(/C)N=O | 45.4 ± 0.6 |

C=CC(=O)OC.S=C1CON1

| product | reaction energy (kcal/mol) |
|---|---|
| C=CC(O)(OC)SC1=NOC1 | 5.1 ± 0.8 |
| COC1=CCSC2(CON2)O1 | 1.5 ± 0.8 |
| COC(=O)C(C)SC1=CON1 | -11.7 ± 0.8 |

CC(C)C=[SH+]

| product | reaction energy (kcal/mol) |
|---|---|
| C[C+](C)CS | 11.4 ± 0.4 |
| C[CH+]CCS | 21.1 ± 0.3 |
| C=[S+]C(C)C | 0.2 ± 0.3 |
| CC(C)C#[S+].[H][H] | 25.9 ± 0.3 |